Calculated barriers (gas phase, electronic energies; relative to separate molecules; closed-shell steps only; from a machine-learned potential)

Start: CO[C@H](S)[C@H](C)Cl

| product | barrier (kcal/mol) | kind |
|---|---|---|
| CC(Cl)C=S.CO | 37.0 ± 0.5 | loss of methanol |
| CO[C@@H](Cl)[C@@H](C)S | 43.2 ± 0.5 |  |
| C=CC(S)OC.Cl | 55.5 ± 0.5 | loss of hydrogen chloride |
| C/C=C(/S)OC.Cl | 59.5 ± 0.5 | loss of hydrogen chloride |
| COC(=S)C(C)Cl.[H][H] | 76.9 ± 0.5 | loss of hydrogen |

Start: C[C@](N)(O)SC[C@@H](N)[SiH3]

| product | barrier (kcal/mol) | kind |
|---|---|---|
| CC(N)=O.NC([SiH3])CS | 16.8 ± 0.6 |  |
| CC(=N)SCC(N)[SiH3].O | 52.6 ± 0.6 | loss of water |
| CC(O)(N[SiH3])SCCN | 57.5 ± 0.7 |  |
| C=C(N)SCC(N)[SiH3].O | 62.7 ± 0.7 | loss of water |
| C.NC(=O)SCC(N)[SiH3] | 81.8 ± 0.6 | loss of methane |

Start: CC1(N=C=NBr)CC1

| product | barrier (kcal/mol) | kind |
|---|---|---|
| C/C(CCBr)=N\C#N | 31.9 ± 2.1 |  |
| CC1=N/C(=N/Br)CC1 | 51.9 ± 0.6 | [1,3] shift of a group |
| C=C1CC1.N#CNBr | 57.5 ± 0.6 |  |
| CC1=CC1.N#CNBr | 61.9 ± 0.6 |  |

Start: N#CN1C2CN21.N/N=C/CO

| product | barrier (kcal/mol) | kind |
|---|---|---|
| N=N[C@H](CO)C(=N)N1[C@@H]2CN21 | 24.9 ± 0.8 | addition |

Start: CC1=C(F)CCCC1=O

| product | barrier (kcal/mol) | kind |
|---|---|---|
| CC1=C(F)CCC=C1O | 69.8 ± 0.6 | [1,3] hydrogen shift |
| C[C@]12C(=O)CC[C@H]1[C@@H]2F | 76.5 ± 2.1 |  |
| C=C.C=C(F)C(C)=C=O | 79.8 ± 0.7 | retro-[4+2] cycloaddition |
| C/C=C(\F)CCC=C=O | 87.2 ± 0.6 |  |
| CC1=C(O)CCC=C1F | 89.7 ± 0.6 | [1,5] hydrogen shift |
| C=C/C(F)=C(/C)C(=C)O | 97.6 ± 0.6 |  |
| CC/C=C(/F)C(C)=C=O | 110.1 ± 0.6 |  |

Start: CC(=N)[C@H](C)C(C)(C)[C@H](N)O

| product | barrier (kcal/mol) | kind |
|---|---|---|
| CC(=N)C(C)C(C)(C)C=O.N | 41.3 ± 0.8 | loss of ammonia |
| CC(=N)C(C)C(C)(C)C=N.O | 48.3 ± 0.8 | loss of water |
| CC(=N)C(C)C(C)C.NC=O | 78.9 ± 0.8 |  |
| CC(=N)C(C)C(C)C.N=CO | 97.5 ± 0.8 |  |
| CC#N.CCC(C)(C)C(N)O | 99.0 ± 0.8 |  |

Start: O=C1BCC(O)CC1

| product | barrier (kcal/mol) | kind |
|---|---|---|
| [O+]#C[BH-]1CCC(O)C1 | 10.4 ± 0.6 | [1,2] shift of a group |
| O=C1[BH2-]CC(=[OH+])CC1 | 17.4 ± 0.6 | hydrogen shift |
| O[C@H]1CC[C@]2(BO2)C1 | 47.9 ± 0.6 |  |
| OC1=CCC(O)CB1 | 62.9 ± 0.6 | [1,3] hydrogen shift |
| O[C@H]1CC[C@@H]2OB2C1 | 67.6 ± 0.6 |  |

Start: N[C@H]1CC[C@H](CF)N1N

| product | barrier (kcal/mol) | kind |
|---|---|---|
| N=CCCC(CF)NN | 59.7 ± 0.6 |  |
| CCC(CF)N(N)C=N | 103.0 ± 0.6 |  |

Start: CCC(=O)C(Br)OC

| product | barrier (kcal/mol) | kind |
|---|---|---|
| C=O.CC/C(O)=C\Br | 67.0 ± 0.6 | loss of formaldehyde |
| CC/C(O)=C(/Br)OC | 68.6 ± 0.6 | [1,3] hydrogen shift |
| C/C=C(\O)C(Br)OC | 79.8 ± 0.6 | [1,3] hydrogen shift |
| C.CCC(=O)C(=O)Br | 89.3 ± 2.1 | loss of methane |
| CC=C=O.COCBr | 96.0 ± 0.6 |  |
| COC(C)C(=O)CBr | 102.5 ± 2.1 |  |

Start: C[SiH2]/C=N/P

| product | barrier (kcal/mol) | kind |
|---|---|---|
| C[SiH2]/C=[NH+]/[PH-] | 51.5 ± 0.4 | [1,2] hydrogen shift |
| C[SiH2]C#N.P | 55.1 ± 2.0 |  |
| C/[SiH]=C/NP | 57.5 ± 0.4 | [1,3] hydrogen shift |
| C/[SiH]=C\N=P.[H][H] | 62.9 ± 0.4 | loss of hydrogen |

Start: C=CO/N=C/C

| product | barrier (kcal/mol) | kind |
|---|---|---|
| CC#N.CC=O | 27.8 ± 0.5 | loss of acetaldehyde |
| C/C=N/CC=O | 34.4 ± 2.0 | [1,3] shift of a group |

Start: CSC1=C(C)OCN1

| product | barrier (kcal/mol) | kind |
|---|---|---|
| C=[NH+]/C(SC)=C(/C)[O-] | 23.5 ± 0.6 | ring opening |
| CSC1=[NH+][CH-]OC1C | 65.5 ± 0.6 | hydrogen shift |
| C=NC(SC)C(C)=O | 74.0 ± 0.6 |  |